Lowest calculated barriers found (gas phase, no zero-point energy; products apart; closed-shell steps only; ±0.6 kcal/mol)

reactant: CC1(C)OC/C1=C/Cl
product: C=C(C)/C(=C\Cl)CO
barrier: 60.9 kcal/mol
reaction energy: -5.3 kcal/mol

reactant: CC1(C)OC/C1=C/Cl
product: C=O.CC(C)=C=CCl
barrier: 62.9 kcal/mol
reaction energy: 25.1 kcal/mol

reactant: CC1(C)OC/C1=C/Cl
product: C=C=CCl.CC(C)=O
barrier: 76.0 kcal/mol
reaction energy: 15.7 kcal/mol